Calculated reactions (electronic energies, gas phase; relative to separate molecules; closed-shell steps only)

reaction, barrier (kcal/mol)
CC[SiH2]CCl.C[C@H]1[SiH2][C@H]1F >> CC[SiH2][C@H](Cl)[SiH2][C@H](C)CF  54.5 ± 0.7
CC[SiH2]CCl.C[C@H]1[SiH2][C@H]1F >> CC[SiH2][C@H](C)[C@H](F)[SiH2]CCl  54.5 ± 0.7
C/C=C/[S+](C)[B-](F)(F)F >> C/C=C/SB(F)F.CF  77.7 ± 0.7
C/C=C/[S+](C)[B-](F)(F)F >> CC/C=[S+]/C[B-](F)(F)F  84.5 ± 2.1
C=C(NS)C1=C(N)N(C)C1 >> C/C(NS)=C1/CN(C)C1=N  25.1 ± 0.7
C=C(NS)C1=C(N)N(C)C1 >> C=C(NS)C(=C)/C(N)=N/C  28.4 ± 0.7
C=C(NS)C1=C(N)N(C)C1 >> C=C(NS)C1=C([NH-])[NH+](C)C1  61.9 ± 0.7
Cl/C=C1\CN=CC1Cl >> Cl.Cl/C=C1/C=CN=C1  47.9 ± 0.6
Cl/C=C1\CN=CC1Cl >> Cl[C@H]1[C@@H]2N=C[C@@H](Cl)[C@H]12  68.2 ± 2.1
Cl/C=C1\CN=CC1Cl >> [C-]#[N+]C/C(=C\Cl)CCl  75.6 ± 0.6
Cl/C=C1\CN=CC1Cl >> ClCC1=CN=CC1Cl  111.2 ± 2.1
C=CC(=S)C1(F)CCO1 >> C=C/C(S)=C(\F)CC=O  52.0 ± 2.1
C=CC(=S)C1(F)CCO1 >> C=CC(=S)C1=CCO1.F  57.0 ± 0.6
C=CC(=S)C1(F)CCO1 >> C=C=C(S)C1(F)CCO1  66.1 ± 0.7
C=CC(=S)C1(F)CCO1 >> C=CC(=S)/C(F)=C\CO  94.3 ± 0.6
C=CC(=S)C1(F)CCO1 >> C=C[C@]1(S)[C@H]2CO[C@]21F  95.4 ± 0.6
S=C1CN(S)CC1=S >> S=C1CN([S-])CC1=[SH+]  29.4 ± 2.1
S=C1CN(S)CC1=S >> S=C1CN(S)C=C1S  58.3 ± 2.1
S=C1CN(S)CC1=S >> C=NCC(=S)C#[S+].[SH-]  59.9 ± 2.1
O[C@H]1S[C@H]2C=C12 >> OC=C=CC=S  6.6 ± 0.4
C=C(F)C(C)(C)CC(=O)Cl >> C=C(F)C(C)(C)C=C=O.Cl  43.6 ± 0.7
C=C(F)C(C)(C)CC(=O)Cl >> CC1(C)[C@H](C(=O)Cl)[C@]1(C)F  64.5 ± 0.7
C=C(F)C(C)(C)CC(=O)Cl >> CC1(C)C=C(Cl)OC1(C)F  69.4 ± 0.7
C=C(F)C(C)(C)CC(=O)Cl >> C=C(Cl)C(C)(C)CC(=O)F  69.8 ± 0.7
C=C(F)C(C)(C)CC(=O)Cl >> C#CC(C)(C)CC(=O)Cl.F  74.9 ± 0.7
C=C(F)C(C)(C)CC(=O)Cl >> C=C(F)C(C)(C)/C=C(\O)Cl  79.8 ± 0.7
C=C(F)C(C)(C)CC(=O)Cl >> C=C(F)C(C)(C)CCl.[C-]#[O+]  81.2 ± 0.7
BCC(=O)C(=C)/N=C/C >> C/C=N/C1CBCC1=O  12.3 ± 0.7
C#CC1(C)CCON(C)S1 >> C#CC1(C)CCO/S1=N\C  43.4 ± 2.1
C#CC1(C)CCON(C)S1 >> C#CC(C)(CCO)SN=C  53.3 ± 0.7
CNSC#CCCl >> C=N.S=C=CCCl  33.7 ± 0.5
CNSC#CCCl >> C=C(Cl)[C]SNC  42.3 ± 0.5
CNSC#CCCl >> CN.S=C=C=CCl  49.4 ± 0.5
CNSC#CCCl >> C=C=C=S.CNCl  84.0 ± 2.2
C/N=C/CF.C=C1CC(F)C1 >> CN(/C=C/F)[C@@]1(C)C[C@H](F)C1  43.9 ± 0.8